Substituent effects on [R]CC#N with cyclopentadiene (addition), computed (gas phase, no zero-point energy; relative to separate molecules; lowest routes found; machine-learned potential, ±0.8 kcal/mol)

R = methoxycarbonyl: C1=CCC=C1.COC(=O)CC#N → COC(=O)C=C=NC1C=CCC1

R,barrier / kcal/mol,reaction energy / kcal/mol
methoxycarbonyl,34,2
4-chlorophenyl,35,5
trifluoromethyl,38,7
acetamido,39,10
methylsulfinyl,39,7
methoxy,41,13
fluoromethyl,41,9
H,44,13